Isomers by computed energy, eV (electronic energies, gas phase; best shapes found; from a machine-learned potential)

| isomer | energy |
|---|---|
| Cc1cc(CSN)co1 | 0.00 |
| C=C=C[C@@H]1CSN[C@@H]1O | 1.27 ± 0.03 |
| C=C=CC(C=O)CSN | 1.57 ± 0.03 |
| C=C1CC1(C=O)CSN | 1.60 ± 0.03 |
| C=C=C/C(=C/O)CSN | 1.67 ± 0.03 |
| C=C1[CH-]C(C=O)CS[NH2+]1 | 3.21 ± 0.03 |
| C=[C-][C@@H]1[NH2+]SC[C@H]1C=O | 3.65 ± 0.03 |

| isomer | energy |
|---|---|
| CC1=CC1NC=O | 0.00 |
| CC1(NC=O)C=C1 | 0.13 ± 0.02 |
| CC1=CC1OC=N | 0.58 ± 0.02 |

| isomer | energy |
|---|---|
| c1coc(CC2CC2)c1 | 0.00 |
| C#CCC(=O)CC1CC1 | 1.30 ± 0.02 |
| C#C/C=C(\O)CC1CC1 | 1.40 ± 0.02 |
| O=C(CC1CC1)C1C=C1 | 2.07 ± 0.02 |
| C1=COC(CC2CC2)C=1 | 3.08 ± 0.02 |

| isomer | energy |
|---|---|
| CS(=O)(=O)CC(=O)CCC#N | 0.00 |
| CS(=O)(=O)/C=C(/O)CCC#N | 0.46 ± 0.03 |
| CS(=O)(O)=CC(=O)CCC#N | 1.32 ± 0.03 |
| C=S(C)(=O)OC(=O)CCC#N | 1.73 ± 0.03 |
| CS1(=O)=CC(=O)CCC(=N)O1 | 1.92 ± 0.03 |
| C=S(=O)(O)CC(=O)CCC#N | 2.04 ± 0.03 |

| isomer | energy |
|---|---|
| C=C1SO[C@@](C)(CCN)[C@H]1C | 0.00 |
| C=C[C@@H]1CC[C@H](CCN)OS1 | 0.12 ± 0.03 |
| C=C[C@@]1(C)SO[C@H](C)[C@H]1CN | 0.18 ± 0.03 |
| C=CC(=C)SOC(C)CCN | 0.75 ± 0.03 |

| isomer | energy |
|---|---|
| CS(=O)CC(=O)CCF | 0.00 |
| CS(=O)C/C(O)=C\CF | 0.41 ± 0.03 |
| [CH2-][S+](C)OC(=O)CCF | 0.65 ± 0.03 |
| C[S+](O)/C=C(/[O-])CCF | 0.69 ± 0.03 |
| C[S+](O)/C=C(\[O-])CCF | 0.88 ± 0.03 |
| [CH2-][S+]1CC(O)(CCF)O1 | 1.25 ± 0.03 |
| [CH2-][S+](O)CC(=O)CCF | 1.30 ± 0.03 |